Loss of ammonia, calculated (gas phase, no zero-point energy; products apart; closed-shell steps only; ±0.6 kcal/mol)

(reaction energy, barrier; kcal/mol)
C=C1/C(=N\N)C(N)C1(C)C → C=C(C#N)C(C)(C)C=N.N: -23, 63
N#CCOCCN → C=COCC#N.N: 13, 73
CSC[C@@H](N)[C@@H](C)CCN → C=C[C@H](C)[C@H](N)CSC.N: 14, 75
CNCCNN → CNCC=N.N: -12, 75
N[C@@H]1CN(N)[C@@H](F)O1 → N.NN1C=COC1F: 23, 75
C/N=C(/CN)CCF → C=NC(=C)CCF.N: 14, 82